Isomers, calculated energies in kJ/mol (electronic energies, gas phase; best shapes found; ±3 kJ/mol)

CC1CCC(=O)P1 < C/C=C/CC(=O)P < C/C=C/CC(O)=P < C=C[C@@H]1C[C@@]1(O)P
0, 88, 112, 172

CC1(C)CC1(Cl)N=C=S < CC1(C)CC1(Cl)SC#N < CC1CC(Cl)=C2SN2C1 < CC1(C)CC1(Cl)C1=NS1 < C=C(C)C/C(Cl)=C1\NS1
0, 21, 116, 145, 150